Calculated start, saddle point and product (electronic energies, gas phase; ±0.5 kcal/mol)

O=C[C@]12C[C@H]1OC(=O)S2 → CC1OC(=O)SC1=C=O

Start (Å)
O 0.836 2.816 0.141
C 1.025 1.663 0.429
C 0.033 0.582 0.239
C 0.044 -0.604 1.195
C 0.486 -0.795 -0.206
O -0.381 -1.376 -1.132
C -1.475 -0.618 -1.445
O -2.327 -1.001 -2.179
S -1.468 0.959 -0.619
H 1.978 1.328 0.882
H 0.812 -0.605 1.955
H -0.921 -0.993 1.485
H 1.523 -0.983 -0.445

Saddle point (Å), 57 kcal/mol above the start
O 0.118 2.820 1.224
C 0.185 1.667 0.893
C 0.068 0.967 -0.349
C 0.987 -0.814 1.073
C 0.453 -0.460 -0.259
O -0.691 -1.254 -0.682
C -1.510 -0.576 -1.509
O -2.422 -1.058 -2.100
S -1.055 1.183 -1.614
H 0.400 0.799 1.651
H 2.052 -0.941 1.183
H 0.342 -1.309 1.786
H 1.238 -0.652 -0.999

Product (Å), -7 kcal/mol from the start
O 0.588 2.903 1.181
C 0.298 2.041 0.460
C 0.049 1.081 -0.404
C 0.880 -0.737 1.164
C 0.403 -0.366 -0.215
O -0.814 -1.094 -0.491
C -1.643 -0.485 -1.365
O -2.587 -1.011 -1.862
S -1.131 1.202 -1.701
H 0.131 -0.470 1.907
H 1.810 -0.216 1.387
H 1.063 -1.808 1.216
H 1.122 -0.669 -0.980

Changing bonds at start, saddle and product (Å; atoms numbered as listed): C2–H10 1.11, 1.17, 2.90; C3–C4 1.52, 2.46, 2.54; C4–H10 2.75, 1.81, 1.09


NCC1(F)C=N1 → [C-]#[N+]C(F)CN

Start (Å)
N -1.396 1.248 0.080
C -0.414 0.361 0.680
C 0.283 -0.543 -0.295
F -0.618 -1.336 -0.962
C 1.648 -0.949 -0.313
N 1.384 -0.035 -1.153
H -2.102 0.704 -0.399
H -0.954 1.831 -0.620
H 0.343 0.958 1.187
H -0.910 -0.251 1.433
H 2.487 -1.556 -0.013

Saddle point (Å), 45 kcal/mol above the start
N -1.326 1.237 0.203
C -0.319 0.287 0.655
C 0.307 -0.500 -0.456
F -0.487 -1.469 -0.968
C 1.984 -0.801 -0.596
N 1.261 -0.004 -1.323
H -2.085 0.753 -0.256
H -0.927 1.877 -0.472
H 0.472 0.828 1.172
H -0.781 -0.397 1.364
H 1.649 -1.379 0.299

Product (Å), -16 kcal/mol from the start
N -0.769 1.400 -0.288
C -0.441 0.381 0.681
C 0.150 -0.898 0.103
F -0.755 -1.472 -0.755
C 2.293 -0.343 -1.237
N 1.332 -0.626 -0.632
H -1.429 1.046 -0.966
H 0.057 1.697 -0.792
H 0.270 0.779 1.405
H -1.340 0.092 1.222
H 0.383 -1.626 0.879

Bond lengths, start to saddle to product (Å; atoms in order): C3–C5 1.42, 1.71, 2.59; C5–H11 1.08, 1.12, 3.13; C3–H11 2.44, 1.77, 1.09


NCCC(=O)NN → NCC/C(O)=N\N ([1,3] hydrogen shift)

Start (Å)
N 2.347 -0.782 -0.368
C 1.123 -1.388 0.129
C -0.016 -0.419 0.432
C -0.507 0.276 -0.821
O -0.081 0.020 -1.934
N -1.466 1.229 -0.652
N -2.103 1.576 0.541
H 2.146 -0.295 -1.231
H 2.707 -0.104 0.291
H 1.356 -1.946 1.037
H 0.783 -2.108 -0.613
H -0.857 -0.949 0.890
H 0.308 0.331 1.158
H -1.821 1.669 -1.484
H -1.434 1.955 1.197
H -2.545 0.766 0.955

Saddle point (Å), 46 kcal/mol above the start
N 2.163 -0.487 -0.190
C 1.086 -1.417 0.098
C -0.265 -0.774 0.433
C -0.714 0.117 -0.666
O -0.601 -0.172 -1.919
N -1.261 1.304 -0.616
N -1.688 2.021 0.516
H 1.953 0.045 -1.024
H 2.298 0.168 0.569
H 1.385 -2.049 0.935
H 0.961 -2.063 -0.768
H -1.020 -1.551 0.577
H -0.201 -0.198 1.359
H -1.179 1.013 -1.912
H -0.893 2.488 0.934
H -2.086 1.386 1.197

Product (Å), 10 kcal/mol from the start
N 2.018 -0.729 0.016
C 0.800 -1.521 0.091
C -0.482 -0.729 0.362
C -0.729 0.324 -0.670
O -0.559 -0.143 -1.937
N -1.072 1.538 -0.533
N -1.312 2.005 0.775
H 1.969 -0.083 -0.762
H 2.145 -0.178 0.855
H 0.922 -2.263 0.880
H 0.695 -2.062 -0.846
H -1.341 -1.406 0.360
H -0.441 -0.275 1.351
H -0.792 0.588 -2.522
H -1.327 3.011 0.709
H -0.553 1.756 1.399

Changing bonds at start, saddle and product (Å; atoms numbered as listed): N6–H14 1.01, 1.33, 2.22; O5–H14 2.44, 1.32, 0.96